Isomers by computed energy, kJ/mol (electronic energies, gas phase; best shapes found; from a machine-learned potential)

isomer,energy
CC#CC1=C(F)CC1=O,0
C=C(F)C(=C=O)C#CC,4 ± 3
C=C=C=C(C=O)C(=C)F,39 ± 3
C=C=C1C(O)=C1C(=C)F,197 ± 3

---

isomer,energy
CNN(CO)C(=O)S,0
CNN(CO)C(O)=S,10 ± 2
CN[NH+](CO)C(=O)[S-],68 ± 2
C[NH2+]N([CH-]O)C(=O)S,290 ± 2

---

isomer,energy
F[C@@H]1NC[C@H]1Cl,0
F[C@H]1CN[C@@H]1Cl,16 ± 2
F[C@@H]1N[C@H]1CCl,29 ± 2
F[C@@H](Cl)[C@@H]1CN1,36 ± 2

---

isomer,energy
C=C1OC(C)SC1(Br)Br,0
C=CSC(Br)(Br)C(C)=O,11 ± 3
C=C1OCCSC1(Br)Br,16 ± 3
C=CSC(Br)(Br)C(=C)O,56 ± 3
CC(OCC=S)=C(Br)Br,89 ± 3

---

isomer,energy
CCC1(OC)C(=O)CC=C1C,0
CCC1(OC)C(C)=CC=C1O,44 ± 2
CC/C(OC)=C(C)\C=C/C=O,95 ± 2
C=C=CCC(=O)C(CC)OC,149 ± 2

---

isomer,energy
COCC(=N)C1(O)CCC1,0
COC/C(=[NH+]/[O-])C1CCC1,174 ± 3
COCC(NO)=C1CCC1,194 ± 3
COCC([NH2+][O-])=C1CCC1,280 ± 3

---

isomer,energy
CC(O)/C(C=N)=C/CF,0
CC(O)C(/C=C/F)=C/N,0
C[C@@H](O)[C@@]1(C=N)C[C@H]1F,30 ± 3
C[C@@H]1O[C@]1(C=N)CCF,38 ± 3

---

isomer,energy
CCC(C=N)CBr,0
CC/C(=C\Br)CN,25 ± 2
CC[C@@H]1[C@H](N)[C@H]1Br,55 ± 2

---

isomer,energy
C=CC(=O)[C@@H]1C=N[C@H](C)O1,0
C=CC(=O)[C@@H]1C=N[C@@H](C)O1,1 ± 3
C=CC(=O)C(=O)C/N=C/C,28 ± 3
C=CC(=O)/C([O-])=C/[NH+]=C/C,64 ± 3
C=C=C(O)C(=O)C/N=C/C,98 ± 3
C/C=N/CC(=O)C1=CCO1,133 ± 3
CC=[N+]=CC(=O)/C([O-])=C\C,196 ± 9

---

isomer,energy
N=C/C=C(\O)CF,0
N=CCC(=O)CF,20 ± 2
O=C(CF)C1CN1,78 ± 2
C=[NH+]/C=C(\[O-])CF,93 ± 2
O/C(CF)=C1\CN1,175 ± 2
O[C@@]1(CF)[C@H]2CN21,179 ± 2